Computed reactions and their energies (gas phase, no zero-point energy; closed-shell steps only; ±0.02 eV)

OOC#CC#CF
* [O-][O+]=C=CC#CF, ΔE 1.31 eV